Calculated reaction path (gas phase, electronic energies; ±0.6 kcal/mol)

CC1(F)CCC[SiH2]O1 → CC(=O)CCC[SiH2]F

19
reactant, positions in Å
C -0.91 -2.27 0.56
C -0.39 -0.99 -0.04
F -0.17 -1.24 -1.41
C 0.95 -0.54 0.55
C 1.19 0.97 0.51
C 0.71 1.62 -0.80
Si -1.13 1.39 -0.82
O -1.37 -0.02 0.04
H -0.15 -3.05 0.50
H -1.80 -2.58 0.03
H -1.16 -2.10 1.61
H 1.01 -0.89 1.58
H 1.73 -1.06 -0.01
H 2.25 1.17 0.68
H 0.65 1.43 1.34
H 1.18 1.13 -1.66
H 0.99 2.67 -0.84
H -1.73 1.31 -2.16
H -1.82 2.43 -0.04

19
transition state, 26 kcal/mol above the reactant
C -0.96 -2.26 0.53
C -0.50 -0.86 0.39
F -0.51 -0.63 -1.47
C 0.96 -0.54 0.62
C 1.25 0.95 0.56
C 0.76 1.60 -0.75
Si -1.02 1.10 -1.04
O -1.35 0.09 0.49
H -0.23 -2.96 0.15
H -1.91 -2.39 0.02
H -1.11 -2.45 1.60
H 1.19 -0.94 1.62
H 1.55 -1.11 -0.09
H 2.32 1.11 0.70
H 0.74 1.44 1.40
H 1.37 1.25 -1.58
H 0.87 2.68 -0.68
H -1.48 1.17 -2.45
H -1.92 2.12 -0.44

19
product, -8 kcal/mol relative to the reactant
C -0.83 -2.41 0.79
C -0.60 -0.93 0.91
F -1.02 -0.38 -1.90
C 0.84 -0.46 0.80
C 0.99 1.05 0.62
C 0.80 1.50 -0.83
Si -0.81 1.20 -1.70
O -1.51 -0.15 1.09
H -0.66 -2.70 -0.24
H -1.84 -2.65 1.08
H -0.11 -2.96 1.41
H 1.33 -0.78 1.73
H 1.33 -1.01 -0.00
H 1.98 1.35 0.96
H 0.26 1.54 1.27
H 1.58 1.05 -1.45
H 0.97 2.59 -0.89
H -0.72 1.78 -3.05
H -1.98 1.74 -0.99

Changing bonds at start, saddle and product (Å; atoms numbered as listed): C2-F3 1.41, 1.87, 2.89; Si7-O8 1.66, 1.86, 3.17; F3-Si7 2.86, 1.85, 1.60